Isomers by computed energy, kJ/mol (gas phase, electronic energies; best shapes found; ±2 kJ/mol)

isomer,energy
CC(O)COC(=O)F,0
O=COCC(O)CF,54
O[C@@H]1CO[C@@H](F)OC1,60
C=C(O)COC(O)F,90
COC(F)OCC=O,124